Calculated start, saddle point and product (gas phase, no zero-point energy; machine-learned potential, ±0.02 eV)

O=C(O)C(=O)CCC(=O)C(=O)O → O=C(O)C1=CCC(=O)C(O)(O)O1

18
reactant, positions in Å
O -1.16 -1.16 -0.33
C -0.27 -0.68 -0.98
C 0.28 0.70 -0.74
C -0.57 1.49 0.25
C -1.02 0.80 1.52
O -2.05 1.07 2.07
C 0.38 -1.54 -2.07
O 0.11 -2.69 -2.27
O 1.30 -0.84 -2.77
C -0.04 -0.18 2.18
O 1.14 -0.21 1.90
O -0.63 -0.95 3.08
H 0.34 1.22 -1.69
H 1.30 0.58 -0.38
H -0.00 2.38 0.56
H -1.48 1.85 -0.22
H 1.67 -1.45 -3.43
H 0.06 -1.53 3.44

18
transition state, 1.78 eV above the reactant
O -0.90 -1.12 0.02
C -0.15 -0.57 -0.84
C 0.31 0.74 -0.69
C -0.53 1.62 0.21
C -1.10 0.86 1.39
O -2.11 1.13 1.98
C 0.42 -1.47 -1.93
O 0.41 -2.67 -1.88
O 0.93 -0.77 -2.96
C -0.20 -0.27 1.85
O 1.04 -0.24 1.58
O -0.67 -1.10 2.73
H 0.91 1.19 -1.47
H 1.07 0.19 0.51
H 0.06 2.44 0.61
H -1.38 2.07 -0.32
H 1.26 -1.42 -3.59
H 0.01 -1.76 2.93

18
product, +0.45 eV relative to the reactant
O -0.38 -1.19 0.30
C 0.06 -0.51 -0.79
C 0.04 0.82 -0.90
C -0.54 1.69 0.17
C -1.10 0.88 1.32
O -2.01 1.24 2.01
C 0.55 -1.43 -1.86
O 0.63 -2.62 -1.74
O 0.90 -0.76 -2.98
C -0.36 -0.45 1.53
O 0.96 -0.21 1.91
O -0.98 -1.18 2.47
H 0.44 1.27 -1.80
H 1.48 0.01 1.12
H 0.22 2.37 0.57
H -1.34 2.32 -0.22
H 1.20 -1.43 -3.60
H -0.44 -1.97 2.63

Bond lengths, start to saddle to product (Å; atoms in order): C3–H14 1.09, 1.53, 2.61; O1–C10 2.92, 2.14, 1.43; O11–H14 2.43, 1.15, 0.96